Lowest calculated barriers found (gas phase, no zero-point energy; products apart; ±3 kJ/mol)

reaction, reaction energy, barrier (kJ/mol)
C=C(CF)CC(O)(F)CO -> C=C(C)CF.O=C(F)CO | 39 | 171
C=C(CF)CC(O)(F)CO -> C=C(CF)CC(=O)CO.F | 44 | 188
C=C(CF)CC(O)(F)CO -> C=C(CF)C/C(O)=C/O.F | 79 | 221
C=C(CF)CC(O)(F)CO -> O[C@@]1(F)COC[C@@H](CF)C1 | -38 | 291
C=C(CF)CC(O)(F)CO -> OC[C@@]1(F)C[C@@H](CF)CO1 | -32 | 332
C=C(CF)CC(O)(F)CO -> OC[C@@]1(F)C[C@H](CF)CO1 | -30 | 335
C=C(CF)CC(O)(F)CO -> C=C(CF)C/C(F)=C/O.O | 95 | 362
C=C(CF)CC(O)(F)CO -> C=C(CF)CC(=O)F.CO | 48 | 404